Ring closure (ring of 6), calculated (electronic energies, gas phase; closed-shell steps only; machine-learned potential)

barrier, reaction energy in kcal/mol
BSC[C@@H](C)[C@](C)(CC)OC>>CC[C@@]1(C)[C@H](C)CS[BH2-][O+]1C  7.5 ± 0.8  -2.6 ± 0.8
C=C(CC[O-])c1ccc(F)cc1>>C=C1CCOC2C=C(F)[CH-]C=C12  10.6 ± 0.8  7.3 ± 0.8
C=C(C)C(=C)CC[O-]>>C=C1CCOC[C-]1C  12.1 ± 0.3  2.7 ± 0.3
C=C(CC[O-])c1ccc(Cl)cc1>>C=C1CCOC2C=C(Cl)[CH-]C=C12  12.1 ± 0.8  8.7 ± 0.8
C=CC(=C)CC[O-]>>C=C1[CH-]COCC1  13.0 ± 0.3  4.8 ± 0.3
C#CC(=C)CC([O-])c1cccs1>>C=C1[C-]=COC(c2cccs2)C1  14.0 ± 0.8  0.3 ± 0.8
C=CC(=C)CC([O-])C#CC>>C=C1[CH-]COC(C#CC)C1  14.4 ± 0.4  8.1 ± 0.4
C=C(CC[O-])c1ccc(C)cc1>>C=C1CCOC2C=C(C)[CH-]C=C12  14.5 ± 0.5  11.8 ± 0.5
C=C(CC[O-])c1ccncc1>>C=C1CCOC2C=N[CH-]C=C12  15.6 ± 0.8  13.0 ± 0.8
O=N/C(Cl)=C(/F)C1=NCC1>>FC1=C2CCN2ON=C1Cl  23.8 ± 0.7  16.6 ± 0.7
C#C/C(=N\C(=C)C)SN(C)C>>CC1=NC(SN(C)C)=C=CC1  29.5 ± 0.8  7.2 ± 0.8
C=CC#C/C(F)=C\CC>>CCC1CC=C=C=C1F  83.8 ± 2.1  33.7 ± 0.6